Easiest reactions found, calculated (electronic energies, gas phase; products apart; closed-shell steps only)

reactant: O=C(O)CNC1CC1
product: CC/C=N/CC(=O)O
barrier: 64.2 ± 0.6 kcal/mol
reaction energy: -12.8 ± 0.6 kcal/mol

reactant: O=C(O)CNC1CC1
product: CC/C=[NH+]/C=C(\[O-])O
barrier: 65.7 ± 0.6 kcal/mol
reaction energy: 2.3 ± 0.6 kcal/mol

reactant: O=C(O)CNC1CC1
product: OC1(O)CN1C1CC1
barrier: 69.4 ± 0.6 kcal/mol
reaction energy: 35.4 ± 0.6 kcal/mol

reactant: O=C(O)CNC1CC1
product: C=NC1CC1.O.[C-]#[O+]
barrier: 73.1 ± 0.6 kcal/mol
reaction energy: 32.4 ± 0.6 kcal/mol

reactant: O=C(O)CNC1CC1
product: CNC1CC1.O=C=O
barrier: 75.2 ± 0.6 kcal/mol
reaction energy: -4.3 ± 0.6 kcal/mol

reactant: O=C(O)CNC1CC1
product: OC(O)=CNC1CC1
barrier: 76.3 ± 0.6 kcal/mol
reaction energy: 21.7 ± 0.6 kcal/mol

reactant: O=C(O)CNC1CC1
product: O.O=C=CNC1CC1
barrier: 82.4 ± 0.6 kcal/mol
reaction energy: 42.6 ± 0.6 kcal/mol

reactant: CC[Si](C)(ONC)SN
product: CC[Si](NC)(OC)SN
barrier: 57.3 ± 2.1 kcal/mol
reaction energy: -42.8 ± 0.6 kcal/mol

reactant: CC[Si](C)(ONC)SN
product: C=N.CC[Si](C)(O)SN
barrier: 58.8 ± 0.6 kcal/mol
reaction energy: -22.2 ± 0.6 kcal/mol

reactant: CC[Si](C)(ONC)SN
product: CCS[Si](C)(N)ONC
barrier: 65.5 ± 2.1 kcal/mol
reaction energy: -30.6 ± 0.6 kcal/mol

reactant: CC[Si](C)(ONC)SN
product: CC[SiH](C)SN.CN=O
barrier: 78.2 ± 0.6 kcal/mol
reaction energy: 56.9 ± 0.6 kcal/mol

reactant: CC1(O)C=C[BH-]2[SH+]C21C
product: C[C@@H]1B(S)C=C[C@@]1(C)O
barrier: 31.4 ± 0.6 kcal/mol
reaction energy: -27.5 ± 0.6 kcal/mol

reactant: CC1(O)C=C[BH-]2[SH+]C21C
product: C=C[C@@](C)(O)[C@@]1(C)BS1
barrier: 32.8 ± 0.6 kcal/mol
reaction energy: 7.3 ± 0.6 kcal/mol

reactant: CC1(O)C=C[BH-]2[SH+]C21C
product: CC12[SH+][BH-]1CC1OC12C
barrier: 60.4 ± 0.6 kcal/mol
reaction energy: 8.7 ± 0.6 kcal/mol

reactant: CC1(O)C=C[BH-]2[SH+]C21C
product: C=C1C=C[BH-]2[SH+]C21C.O
barrier: 67.9 ± 0.6 kcal/mol
reaction energy: 11.6 ± 0.6 kcal/mol

reactant: CC1(O)C=C[BH-]2[SH+]C21C
product: C=C[BH-]1[SH+]C1(C)C(C)=O
barrier: 81.2 ± 0.6 kcal/mol
reaction energy: 1.4 ± 0.6 kcal/mol